Calculated reactions (gas phase, no zero-point energy; relative to separate molecules; machine-learned potential, ±0.9 kcal/mol)

Start: CB1[C@@]2(Cl)CSN[C@]1(O)SC2
→ C[B-]12SCC1(Cl)CSNC2=[OH+]: activation energy 3.4 kcal/mol


Start: C1=CC12NCO2.SC1=C(Cl)OC1
→ S=C1CO[C@@]1(Cl)[C@H]1C[C@]12NCO2: activation energy 17.0 kcal/mol
→ ClC12OC[C-]1[SH+]C1C2C12NCO2: activation energy 27.9 kcal/mol